Computed reactions, easiest found (gas phase, no zero-point energy; products apart; closed-shell steps only)

**C=C1CCS/C1=C1/OCOO1**

| product | barrier (kcal/mol) | reaction energy (kcal/mol) | kind |
|---|---|---|---|
| C=C1CC[S+]=C1C(=O)OC[O-] | 2.0 ± 0.8 | -21.2 ± 2.1 | ring opening |


**CC(C)(CF)CC(N)C=O**

| product | barrier (kcal/mol) | reaction energy (kcal/mol) | kind |
|---|---|---|---|
| CC(C)(CF)C[C@@H]1N[C@@H]1O | 59.5 ± 0.7 | 17.6 ± 0.7 |  |
| CC(C)(/C=C/C=O)CF.N | 66.1 ± 0.7 | 11.6 ± 0.7 | loss of ammonia |
| C[C@]1(CF)C[C@@H](N)[C@@H](O)C1 | 78.6 ± 0.7 | -7.3 ± 0.7 |  |


**C1COCN=N1**

| product | barrier (kcal/mol) | reaction energy (kcal/mol) | kind |
|---|---|---|---|
| C=C.C=O.N#N | 40.1 ± 0.4 | -26.5 ± 0.5 |  |
| C1=NN=COC1.[H][H] | 58.4 ± 0.5 | 21.1 ± 0.4 | loss of hydrogen |
| C=C/N=N\CO | 71.7 ± 0.4 | 12.5 ± 0.4 |  |
| CC1N=NCO1 | 94.5 ± 0.5 | -14.2 ± 0.4 |  |